[3,3] sigmatropic shift, calculated (gas phase, electronic energies; closed-shell steps only)

reaction energy, barrier in kJ/mol
C=CON(C(C)=S)C(C)O | C/C(=N/C(C)O)SCC=O | -161 ± 3 | 140 ± 9
C=CC(C)OC(=O)C=N | C/C=C/COC(=O)C=N | +3 ± 3 | 170 ± 3
C=NCSC=C=O | C=NCC(=O)C=S | -2 ± 2 | 119 ± 2
C/C(Cl)=C(/C)NCC(=O)O | C=C(O)OC(C)(Cl)C(C)=N | +93 ± 3 | 225 ± 3
C=C/C=C/P1C(=N)C1=S | C=CC1C=PC(=C=S)N1 | -91 ± 3 | 100 ± 9
CC(=N)C(=C=N)SCC#CO | C=C=C(O)C(=N)C(=S)C(C)=N | -68 ± 3 | 85 ± 3
C#C[Si]1(S)OC(=C)CC1=S | O=C1CC=C=[Si](S)C(=S)C1 | +192 ± 3 | 241 ± 3
C=C=C(CCl)C(=C=O)OC=C | C=C(CC=O)C(=C=C=O)CCl | -114 ± 3 | 144 ± 3
C=C(C)OC(C)(C)C(C)=O | CC(=O)COC(C)=C(C)C | +24 ± 2 | 182 ± 2
C#CCC/C=C/C=C\C | C=C=CC(C=C)/C=C\C | +24 ± 2 | 162 ± 2
C=CON(C(C)=S)C(C)O | C/C(=N\C(C)O)SCC=O | -167 ± 3 | 118 ± 3
C=C1CCOC1N=C=S | N#CSCC1=COCC1 | +9 ± 3 | 83 ± 3